Calculated relative energies of isomers, kJ/mol (gas phase, electronic energies; best shapes found)

| isomer | energy |
|---|---|
| C=C/N=C(/Br)C#C/C=N\C | 0 |
| CN=C=C=C1C(Br)=NC1C | 31 ± 3 |
| C/C=N/C(Br)=C=C=C=NC | 38 ± 3 |
| C=[N+]=C=CC1=C(Br)[N-]C1C | 60 ± 3 |
| CN=C=CC1=C(Br)N=C1C | 86 ± 3 |

| isomer | energy |
|---|---|
| NC/N=C(N)/C=N/N | 0 |
| N=N/C=C(\N)NCN | 39 ± 2 |
| NCNC(N)=C=NN | 137 ± 2 |

| isomer | energy |
|---|---|
| C[C@H](Br)[C@]12CO[C@H](N[C@H]1N)O2 | 0 |
| C/C(Br)=C(/COC=O)C(N)N | 14 ± 3 |
| C/C(Br)=C1/CO[C@@H](O)N[C@H]1N | 30 ± 3 |
| C/C(Br)=C(/CO)C(N)/N=C/O | 48 ± 3 |
| C/C(Br)=C(\C=N)COC(N)O | 61 ± 3 |
| C=C(Br)[C-]1CO[C@@H](O)[NH2+][C@H]1N | 243 ± 3 |

| isomer | energy |
|---|---|
| CC(=O)/C(=C\N)C(C)N | 0 |
| C/C(O)=C(/C=N)C(C)N | 31 ± 3 |
| C=C(O)/C(=C\N)C(C)N | 51 ± 3 |
| C/C(O)=C1/[C@@H](C)N[C@@H]1N | 112 ± 3 |

| isomer | energy |
|---|---|
| COC(C)=C1CCCC1 | 0 |
| COC(C)C1CC=CC1 | 5 ± 2 |
| C=CCC(=C)C(C)OC | 74 ± 2 |
| CO[C@@H](C)[C@]1(C)C=CC1 | 103 ± 2 |
| CO[C@@H](C)[C@]12CC[C@H]1C2 | 120 ± 2 |

| isomer | energy |
|---|---|
| O=C1CC(O)O[SiH2]1 | 0 |
| O=C(O)/C=C(/O)[SiH3] | 63 ± 2 |
| O=C(O)CC(=O)[SiH3] | 71 ± 2 |
| O=C(O)CC(O)=[SiH2] | 174 ± 2 |